Isomers, calculated energies in kJ/mol (electronic energies, gas phase; best shapes found; ±3 kJ/mol)

CC#CCC(=C=C=C=O)PC  0
CC#CCC1(C#CC=O)CP1  0
C=C=C1CC1(C=C=C=O)PC  63

---

COC(=O)/C(Cl)=C(\C)O  0
C=C(O)/C(Cl)=C(\O)OC  116
COC1=C(Cl)C(C)(O)O1  166